Isomers, calculated energies in kcal/mol (electronic energies, gas phase; best shapes found; from a machine-learned potential, ±0.5 kcal/mol)

CSC(=O)F < CC(=O)SF < C=C(F)SO < CC1(F)OS1 < C/C(F)=[O+]\[S-]
0, 22, 40, 41, 56